Easiest computed reactions found for C[Si](C)(Cl)CN, by partner (gas phase, no zero-point energy; relative to separate molecules; products apart, ions in contact; closed-shell steps only; from a machine-learned potential)

- ozone → C[Si](C)(Cl)C=[NH2+].[O-]OO (barrier 13.2 ± 2.1 kcal/mol, reaction energy 1.7 ± 2.1 kcal/mol)
- methylenetrimethylphosphorane → C[Si](C)(Cl)CNP(C)(C)(C)C (barrier 18.9 ± 0.8 kcal/mol, reaction energy -9.3 ± 0.8 kcal/mol)
- hydrogen chloride → CN.C[Si](C)(Cl)Cl (barrier 36.4 ± 0.5 kcal/mol, reaction energy -26.4 ± 0.5 kcal/mol)
- silane → C[Si](C)(Cl)CN[SiH3].[H][H] (barrier 40.1 ± 0.5 kcal/mol, reaction energy -6.6 ± 0.5 kcal/mol)
- hydroxyborane → C[Si](Cl)(CN)CBO.[H][H] (barrier 41.1 ± 0.6 kcal/mol, reaction energy -1.6 ± 0.6 kcal/mol)
- ethanol → CCO[Si](C)(C)Cl.CN (barrier 46.0 ± 0.6 kcal/mol, reaction energy -28.4 ± 0.6 kcal/mol)
- ammonia → CN.C[Si](C)(N)Cl (barrier 57.9 ± 0.5 kcal/mol, reaction energy -16.1 ± 0.5 kcal/mol)
- 1-methoxybutadiene → CO/C=C\C(C)NC[Si](C)(C)Cl (barrier 58.2 ± 0.8 kcal/mol, reaction energy -16.1 ± 0.8 kcal/mol)
- trimethylphosphine → CP(C)C[Si](C)(C)CN.Cl (barrier 58.5 ± 0.7 kcal/mol, reaction energy 27.4 ± 0.7 kcal/mol)
- trimethylamine → CC.CN(C)[Si](C)(Cl)CN (barrier 106.0 ± 2.1 kcal/mol, reaction energy -18.1 ± 0.7 kcal/mol)